Computed reactions, easiest found (electronic energies, gas phase; reactants and products apart; closed-shell steps only; from a machine-learned potential)

reaction, barrier, reaction energy (kJ/mol)
C=C(N)C(=N)CN -> NCC1=C(N)CN1 | 240 ± 2 | 113 ± 2
C=C(N)C(=N)CN -> CC(=N)C(=N)CN | 285 ± 2 | -10 ± 2
C=C(N)C(=N)CN -> C=C=N.N=CCN | 496 ± 2 | 155 ± 2
CC(CBr)OC(=O)SCO -> C=O.CC(CBr)OC(O)=S | 115 ± 3 | 115 ± 3
CC(CBr)OC(=O)SCO -> C/C=C\Br.O=C(O)SCO | 226 ± 3 | 74 ± 3
CC(CBr)OC(=O)SCO -> C=O.CC(CBr)OC(=O)S | 242 ± 3 | 90 ± 3
CC(CBr)OC(=O)SCO -> C=CCBr.O=C(O)SCO | 263 ± 3 | 78 ± 3
CC(CBr)OC(=O)SCO -> CC(O)CBr.O=C1OCS1 | 266 ± 3 | 84 ± 3
CC(CBr)OC(=O)SCO -> C/C=C/Br.O=C(O)SCO | 300 ± 3 | 77 ± 3
C[C@@H](O)B1C[C@@H]1C -> CC(C)B1OC1C | 105 ± 2 | -168 ± 2
C[C@@H](O)B1C[C@@H]1C -> C=C(C)[BH-]1[OH+]C1C | 144 ± 2 | -52 ± 2
C[C@@H](O)B1C[C@@H]1C -> C/C=C/BC(C)O | 163 ± 2 | -71 ± 2
C[C@@H](O)B1C[C@@H]1C -> C=C(C)BC(C)O | 174 ± 2 | -57 ± 2
CC1(F)CCC[SiH2]C1 -> C=C(C)CCC[SiH2]F | 136 ± 2 | -81 ± 2
CC1(F)CCC[SiH2]C1 -> C=C1CCC[SiH2]C1.F | 232 ± 2 | 73 ± 2
CC1(F)CCC[SiH2]C1 -> CC1=CCC[SiH2]C1.F | 241 ± 2 | 73 ± 2
CC1(F)CCC[SiH2]C1 -> C=C(F)CCC[SiH2]C | 471 ± 2 | 88 ± 2
C[C@@]1(ON)CCO[C@]1(F)Cl -> CC(CCCl)(ON)C(=O)F | 273 ± 3 | -45 ± 3
C[C@@]1(ON)CCO[C@]1(F)Cl -> C[C@]1(F)CCO[C@]1(Cl)ON | 279 ± 3 | -10 ± 3
C[C@@]1(ON)CCO[C@]1(F)Cl -> C=C[C@@](C)(ON)[C@@](O)(F)Cl | 355 ± 3 | 36 ± 3
C/C(O)=C1/CCC(CN)O1 -> CC(O)C(=O)CC/C=C/N | 220 ± 3 | -18 ± 3
C/C(O)=C1/CCC(CN)O1 -> CC(O)C(=O)C/C=C/CN | 278 ± 9 | 3 ± 3
C/C(O)=C1/CCC(CN)O1 -> C=C=C1CCC(CN)O1.O | 345 ± 3 | 126 ± 3
C/C(O)=C1/CCC(CN)O1 -> C=C(OC(C)CN)C(C)=O | 395 ± 3 | 15 ± 3
B1CCC12CN2.CC#C/N=C\P -> CC=C=[N+](C=P)[BH-]1CCC12CN2 | 104 ± 4 | -109 ± 4
CCC=C=NC(C)Br -> C/C=N/C(Br)=C/CC | 174 ± 2 | -41 ± 2
CCC=C=NC(C)Br -> C=CBr.CCCC#N | 181 ± 2 | -9 ± 2
CCC=C=NC(C)Br -> Br.C=CN=C=CCC | 226 ± 2 | 94 ± 3
CCC=C=NC(C)Br -> CCC=C=NCCBr | 288 ± 3 | 12 ± 2
COC(N)C(=N)C(=N)N -> COC(N)C(=[NH2+])C(=N)[NH-] | 129 ± 3 | 107 ± 3
COC(N)C(=N)C(=N)N -> COC(N)C1=NC1(N)N | 180 ± 3 | 150 ± 3
COC(N)C(=N)C(=N)N -> COC1NC(N)(N)C1=N | 227 ± 3 | 90 ± 3
COC(N)C(=N)C(=N)N -> COC(N)C(=N)C#N.N | 270 ± 3 | 71 ± 3
COC(N)C(=N)C(=N)N -> CO/C(N)=C(\N)C(=N)N | 309 ± 3 | 7 ± 3
CC1=CCNPC1(F)Br -> CC1=C(F)PNCC1Br | 153 ± 9 | -19 ± 3
CC1=CCNPC1(F)Br -> Br.CC1=C(F)PNC=C1 | 153 ± 3 | 41 ± 3
CC1=CCNPC1(F)Br -> CC1=CCN[PH](Br)=C1F | 161 ± 9 | 48 ± 3
CC1=CCNPC1(F)Br -> CC1=CCNP=C1Br.F | 230 ± 3 | 16 ± 3
CC1=CCNPC1(F)Br -> CC1=C(Br)PNC=C1.F | 247 ± 3 | 1 ± 3
CC1=CCNPC1(F)Br -> C=C[C@@H](C)[C@@](F)(Br)P=N | 251 ± 3 | 72 ± 3
CC1=CCNPC1(F)Br -> CC1=C(Br)PNCC1F | 253 ± 3 | -15 ± 3
CC1=CCNPC1(F)Br -> C/C(CCN=P)=C(\F)Br | 293 ± 3 | 116 ± 3
CC1=CCNPC1(F)Br -> C/C=C(/C)C(F)(Br)P=N | 314 ± 9 | 69 ± 3
CCOC1C=N1 -> CCO[C]C=N | 195 ± 2 | 83 ± 2
CCOC1C=N1 -> C1=NC1.CC=O | 196 ± 2 | 41 ± 2
CCOC1C=N1 -> C=C.N=CC=O | 212 ± 2 | -41 ± 2
CCOC1C=N1 -> C1=CN1.CC=O | 258 ± 2 | 181 ± 2
CCOC1C=N1 -> C=C.OC1C=N1 | 299 ± 2 | 78 ± 2
CCOC1C=N1 -> CC/N=C/C=O | 310 ± 2 | -143 ± 2
CNCC(N)=O.O=C=C(Br)OP -> CN/C=C(\N)OC(=O)C(Br)OP | 117 ± 4 | -90 ± 4
CNCC(N)=O.O=C=C(Br)OP -> CNCC(N)OPOC(Br)=C=O | 183 ± 4 | -52 ± 4